Calculated reactions and barriers (gas phase, electronic energies; relative to separate molecules; products apart, ions in contact; closed-shell steps only; from a machine-learned potential)

CS(=O)([CH2:1]C(CC=O)C[C:3](O)=[O:4])=[O:2]>>CS1(=O)=[CH:1]C(CC=O)C[C:3](O)([OH:4])[O:2]1
broken C1-H5; formed O2-C3, O4-H5
energy change 56 ± 1 kcal/mol; Ea = 60 ± 1 kcal/mol

CS(=O)([CH2:1]C(CC=O)CC(=O)O)=[O:2]>>CS(=O)(=[CH:1]C(CC=O)CC(=O)O)[OH:2]
broken C1-H3; formed O2-H3
energy change 41 ± 1 kcal/mol; Ea = 63 ± 1 kcal/mol

CS(=O)(=O)CC(CC=O)[CH2:1][C:2](=O)[OH:3]>>CS(=O)(=O)CC(CC=O)[CH3:1].O=[C:2]=[O:3]
broken C1-C2, O3-H4; formed C1-H4
energy change -4 ± 1 kcal/mol; Ea = 79 ± 1 kcal/mol

CS(=O)(=O)CC(CC=O)[CH2:1]C(O)=[O:2]>>CS(=O)(=O)CC(CC=O)[CH:1]=C(O)[OH:2]
broken C1-H3; formed O2-H3
energy change 27 ± 1 kcal/mol; Ea = 79 ± 1 kcal/mol

OC(SP)[CH:2]=[CH2:1].O[C:5]1(F)C(=[CH2:3])[O:4]1>>O[C@H](SP)[C@@H:2]1[CH2:1][CH2:3]C(=[O:4])[C@:5]1(O)F
broken O4-C5; formed C1-C3, C2-C5
energy change -74 ± 1 kcal/mol; Ea = 36 ± 1 kcal/mol

C=CC(SP)[OH:1].OC1(F)O[C:3]1=[CH2:2]>>C=C[C@@H](SP)[O:1][C@@:3]1([CH3:2])O[C@]1(O)F
broken O1-H4; formed O1-C3, H4-C2
energy change -33 ± 1 kcal/mol; Ea = 47 ± 1 kcal/mol

C[O:1][N:2]=C=C(CN)N=O>>C[O-:1].NCC(C#[N:2])=[N+]=O
broken O1-N2
energy change 0 ± 2 kcal/mol; Ea = 21 ± 2 kcal/mol

NC[C:4](=C=[N:3][O:2][CH3:1])N=O>>NC[CH:4](C#[N:3])N=O.[CH2:1]=[O:2]
broken C1-H5, O2-N3; formed C4-H5
energy change -41 ± 1 kcal/mol; Ea = 23 ± 2 kcal/mol

CON=C=[C:1](N=[O:4])[CH2:2][NH2:3]>>CON=C=[C:1]=N[OH:4].[CH2:2]=[NH:3]
broken C1-C2, N3-H5; formed O4-H5
energy change 29 ± 1 kcal/mol; Ea = 46 ± 1 kcal/mol

CO[N:1]=C=[C:2](N=O)[CH2:3][NH2:4]>>CO[NH:1]C#[C:2]N=O.[CH2:3]=[NH:4]
broken C2-C3, N4-H5; formed N1-H5
energy change 48 ± 1 kcal/mol; Ea = 55 ± 1 kcal/mol

C1COC([OH:1])=[C:2]=N1>>C1COC(=[O:1])[CH:2]=N1
broken O1-H3; formed C2-H3
energy change -62 ± 1 kcal/mol; Ea = 14 ± 1 kcal/mol

OC1=C=[N:1][CH2:2][CH2:3][O:4]1>>OC(C#[N:1])=[O:4].[CH2:2]=[CH2:3]
broken N1-C2, C3-O4
energy change -44 ± 1 kcal/mol; Ea = 19 ± 1 kcal/mol

O[C:1]1=C=N[CH2:2][CH2:3][O:4]1>>O[C:1]#CN=[CH2:2].[CH2:3]=[O:4]
broken C1-O4, C2-C3
energy change 24 ± 1 kcal/mol; Ea = 47 ± 1 kcal/mol

C1=NCC[O:3][C:2]=1[OH:1]>>C(=NCC[OH:3])=[C:2]=[O:1]
broken O1-H4, C2-O3; formed O3-H4
energy change -8 ± 1 kcal/mol; Ea = 48 ± 1 kcal/mol